Easiest reactions found, calculated (gas phase, electronic energies; relative to separate molecules; products apart, ions in contact; machine-learned potential)

reaction, barrier, reaction energy (kcal/mol)
C/C=N/OCBr.N=C=C=CNN>>CC(NOCBr)C(=C=N)/C=N/N  17 ± 1  -30 ± 1
C1=NPNCS1.C=C(F)C=O>>C[C@@](F)(C=O)[C@@H]1N=PNCS1  23 ± 1  -32 ± 1
C1=NPNCS1.C=C(F)C=O>>C=C(F)COC1N=PNCS1  30 ± 1  -12 ± 1
C1=NPNCS1.C=C(F)C=O>>C=C(F)[C@@H](O)[C@@H]1N=PNCS1  32 ± 1  -21 ± 1
C1=NPNCS1.C=C(F)C=O>>O=C[C@@H](F)C[C@@H]1N=PNCS1  33 ± 1  -29 ± 1
C1=NPNCS1.C=C(F)C=O>>C/C(F)=C\[O-].C1=NP=[NH+]CS1  36 ± 2  23 ± 2
C1=NPNCS1.C=C(F)C=O>>C=C(F)COP1N=CSCN1  39 ± 1  -31 ± 1
C1=NPNCS1.C=C(F)C=O>>CC(F)(C=O)N1CSC=NP1  59 ± 1  -19 ± 1
CC(O)N1CCC=C1Br>>BrC1=NCCC1.CC=O  43 ± 1  7 ± 1
CC(O)N1CCC=C1Br>>BrC1=CCCN1.CC=O  49 ± 1  16 ± 1
CC(O)N1CCC=C1Br>>BrC1=NCCC1.C=CO  55 ± 1  16 ± 1
CC(O)N1CCC=C1Br>>C[C@@H](O)[C@H]1CCN=C1Br  68 ± 2  -7 ± 1
CC(O)N1CCC=C1Br>>BrC1=CCCN1.C=CO  75 ± 1  25 ± 1
CC(O)N1CCC=C1Br>>C.O=CN1CCC=C1Br  81 ± 1  0 ± 1
CC/C=C\NO.NC1=C(CCl)NO1>>CCC[C@@H](NO)[C@@]1(CCl)NOC1=N  20 ± 1  -39 ± 1